Calculated reactions (gas phase, no zero-point energy; relative to separate molecules; closed-shell steps only; from a machine-learned potential)

product, barrier (kcal/mol)

C=CC1(SSS)CO1
C[C@@H]1SSS[C@@]12CO2	41.0 ± 2.1
SSSC1=CCOC1	45.4 ± 2.1
C1CC2(CO2)SSS1	58.9 ± 0.6
C=CC(=S)COSS	61.7 ± 2.1
C/C=C(\C=O)SSS	62.0 ± 2.1

CC(=N)CC#CS
CC1(N)CC1=C=S	28.2 ± 0.5
C=C=CS.CC#N	42.4 ± 0.5
CC(=N)CC=C=S	46.5 ± 0.5
C=C(N)CC#CS	69.4 ± 0.5
C=C=CS.C=C=N	72.4 ± 0.5

C=C=C1CC1F.CC[SiH2]C#N
C=C(C(=N)[SiH2]CC)C1=CC1F	35.9 ± 0.8
CC[Si@@H](C#N)C/C=C1\C[C@@H]1F	45.7 ± 0.8

CCP(C)COC(C)=O
C=C(O)OCP(C)CC	74.6 ± 0.6
C=C=O.CCP(C)CO	76.8 ± 0.6
CCP1COC(C)(O)C1	78.7 ± 0.6
CC(=O)C(C)P(C)CO	85.3 ± 0.6